Calculated reaction path (gas phase, no zero-point energy; ±3 kJ/mol)

OCNCC1(Cl)CCN1 → Cl.OCNCC1=NCC1 (loss of hydrogen chloride)

20
reactant, positions in Å
O -0.8 -2.5 -2.0
C -0.5 -2.3 -0.7
N -1.4 -1.3 -0.1
C -1.1 0.1 -0.4
C -0.1 0.7 0.5
Cl -0.8 0.8 2.2
C 0.5 2.1 0.2
C 1.8 1.6 0.7
N 1.3 0.2 0.5
H -1.8 -2.7 -2.0
H -0.6 -3.2 -0.1
H 0.6 -1.9 -0.7
H -1.6 -1.4 0.9
H -0.7 0.1 -1.4
H -2.0 0.7 -0.4
H 0.5 2.3 -0.9
H 0.1 3.0 0.7
H 2.7 1.8 0.1
H 2.0 1.8 1.8
H 1.5 -0.5 1.2

20
transition state, 67 kJ/mol above the reactant
O -1.0 -2.6 -1.9
C -0.5 -2.3 -0.6
N -1.3 -1.2 -0.0
C -1.1 0.1 -0.6
C 0.2 0.8 -0.1
Cl -0.7 0.3 2.7
C 0.6 2.2 -0.1
C 1.8 1.6 0.8
N 1.2 0.3 0.5
H -1.9 -2.8 -1.8
H -0.5 -3.1 0.1
H 0.6 -2.0 -0.8
H -1.2 -1.2 1.0
H -1.1 0.0 -1.7
H -1.9 0.7 -0.3
H 0.9 2.6 -1.0
H -0.1 2.9 0.5
H 2.8 1.8 0.5
H 1.7 1.9 1.9
H 1.2 -0.5 1.1

20
product, +20 kJ/mol relative to the reactant
O -0.9 -2.4 -2.0
C -0.5 -2.1 -0.6
N -1.4 -1.1 -0.0
C -1.2 0.2 -0.5
C 0.0 0.9 -0.0
Cl 0.7 -1.8 2.8
C 0.6 2.3 -0.3
C 1.6 1.8 0.8
N 0.8 0.5 0.9
H -1.8 -2.7 -1.9
H -0.5 -3.0 0.0
H 0.6 -1.7 -0.7
H -1.3 -1.2 1.0
H -1.1 0.2 -1.6
H -2.1 0.8 -0.3
H 1.1 2.3 -1.3
H 0.0 3.1 -0.1
H 2.6 1.6 0.5
H 1.6 2.4 1.7
H 0.8 -0.8 1.9

Bond lengths, start to saddle to product (Å; atoms in order): C5–Cl6 1.85, 2.99, 3.99; N9–H20 1.01, 1.01, 1.68; Cl6–H20 2.79, 2.65, 1.34